Lowest calculated barriers found (electronic energies, gas phase; relative to separate molecules; products apart, ions in contact; closed-shell steps only)

CC(=O)C1=C(Cl)OCOCC1

| product | barrier (eV) | reaction energy (eV) |
|---|---|---|
| CC(=O)C1(C(=O)Cl)CCOC1 | 1.77 ± 0.03 | -0.82 ± 0.03 |
| COC/C=C(/C(C)=O)C(=O)Cl | 2.39 ± 0.03 | 0.02 ± 0.03 |
| C=C(O)C1=C(Cl)OCOCC1 | 3.00 ± 0.03 | 0.53 ± 0.03 |

C=C(C#CN1CCNC1)CO

| product | barrier (eV) | reaction energy (eV) |
|---|---|---|
| C=NCCN=C=CC(=C)CO | 2.00 ± 0.04 | -0.23 ± 0.03 |
| C=CC#CN1CCNC1.C=O | 3.86 ± 0.03 | 0.87 ± 0.03 |

CCNCSS.CN1C=CCC1

| product | barrier (eV) | reaction energy (eV) |
|---|---|---|
| CCN(CSS)C1CCCN1C | 2.06 ± 0.04 | -0.74 ± 0.04 |

CC(C)P(C)#CC#[N+][S-]

| product | barrier (eV) | reaction energy (eV) |
|---|---|---|
| CP1C(C#[N+][S-])C1(C)C | 1.41 ± 0.09 | -1.50 ± 0.09 |
| CC(C)P(C)C(=S)C#N | 2.15 ± 0.09 | -2.46 ± 0.09 |

O=S([O-])CBr

| product | barrier (eV) | reaction energy (eV) |
|---|---|---|
| O=S1CO1.[Br-] | 0.82 ± 0.02 | 0.32 ± 0.02 |
| [O-]/S(O)=C\Br | 1.82 ± 0.02 | 1.51 ± 0.02 |
| [O-]/S(O)=C/Br | 1.84 ± 0.02 | 1.41 ± 0.02 |

COCCC(=S)CC#N

| product | barrier (eV) | reaction energy (eV) |
|---|---|---|
| COCC/C(S)=C\C#N | 2.28 ± 0.03 | -0.10 ± 0.03 |
| COCCC(=S)C1C=N1 | 3.30 ± 0.09 | 1.65 ± 0.03 |
| COCCc1ccns1 | 3.47 ± 0.03 | -0.65 ± 0.03 |
| COC1CC(=S)CC1=N | 4.10 ± 0.03 | -0.06 ± 0.03 |

CN(CCl)CCCN

| product | barrier (eV) | reaction energy (eV) |
|---|---|---|
| C=CCN(C)CCl.N | 3.07 ± 0.02 | 0.59 ± 0.02 |
| C=NC.NCCCCl | 3.36 ± 0.02 | 0.81 ± 0.02 |
| C=CCN.CNCCl | 3.36 ± 0.03 | 0.88 ± 0.02 |
| C=NCCCN.CCl | 3.48 ± 0.02 | 0.85 ± 0.02 |
| C=N.CCN(C)CCl | 4.04 ± 0.09 | 0.89 ± 0.02 |

C=C(O)N=C=N.CC(C=O)SCl

| product | barrier (eV) | reaction energy (eV) |
|---|---|---|
| C[C@H](SCl)[C@@H]1OCC(O)=NC1=N | 1.40 ± 0.04 | -1.41 ± 0.04 |
| C/C(O)=N\C(=N)C(=O)C(C)SCl | 1.68 ± 0.04 | -1.68 ± 0.04 |

CC(=O)C(C)=S

| product | barrier (eV) | reaction energy (eV) |
|---|---|---|
| C=C1SC1(C)O | 2.01 ± 0.02 | 0.80 ± 0.02 |
| C[C-]1[S+]2OC12C | 2.26 ± 0.09 | 1.21 ± 0.02 |
| C=C([O-])C(C)=[SH+] | 2.38 ± 0.09 | 2.03 ± 0.09 |
| C=C(S)C(C)=O | 2.60 ± 0.02 | 0.02 ± 0.02 |
| C=C(O)C(C)=S | 3.02 ± 0.02 | 0.17 ± 0.02 |

S=CCC1CCC1

| product | barrier (eV) | reaction energy (eV) |
|---|---|---|
| C1=CCC1.C=CS | 2.27 ± 0.02 | 1.34 ± 0.02 |
| S/C=C/C1CCC1 | 2.31 ± 0.02 | 0.02 ± 0.02 |
| SCCC1=CCC1 | 2.73 ± 0.09 | 0.13 ± 0.02 |
| S[C@H]1C[C@@H]2C[C@H]1C2 | 2.74 ± 0.02 | -0.42 ± 0.02 |
| C=CCCCC=S | 2.76 ± 0.02 | -0.13 ± 0.02 |
| C=C.C=CCC=S | 2.99 ± 0.09 | 1.01 ± 0.02 |
| CCC/C=C/C=S | 3.48 ± 0.02 | -0.46 ± 0.02 |
| CCC/C=C\C=S | 3.51 ± 0.02 | -0.38 ± 0.02 |

CN1C[SiH](F)C1=C=O

| product | barrier (eV) | reaction energy (eV) |
|---|---|---|
| C=[N+](C)[SiH](F)C#C[O-] | 1.82 ± 0.09 | -0.52 ± 0.03 |
| C=NC[SiH](F)C#CO | 2.30 ± 0.03 | 0.39 ± 0.02 |
| CN(C=C=O)/C=[SiH]\F | 3.40 ± 0.03 | 1.40 ± 0.02 |

C=N/C=C(/S)CN

| product | barrier (eV) | reaction energy (eV) |
|---|---|---|
| C/N=C\C(S)=C\N | 1.41 ± 0.02 | -0.16 ± 0.02 |
| C/N=C\C(S)=C/N | 1.61 ± 0.02 | -0.13 ± 0.02 |
| C=NCC(=S)CN | 2.54 ± 0.02 | 0.15 ± 0.02 |
| C/N=C/C(=S)CN | 2.76 ± 0.02 | -0.14 ± 0.02 |